Calculated relative energies of isomers, kJ/mol (gas phase, electronic energies; best shapes found; machine-learned potential, ±2 kJ/mol)

| isomer | energy |
|---|---|
| CC1(C)SC1CF | 0 |
| C=C(F)C(C)(C)S | 13 |
| CC(C)=CC(F)S | 19 |
| CC(C)(S)/C=C\F | 31 |
| CC1(C)[SH+][C-]1CF | 252 |

| isomer | energy |
|---|---|
| C=C/C=C(\C)OCC(C)C | 0 |
| CC(C)COC1(C)C=CC1 | 50 |
| CC(C)CO[C@]1(C)[C@H]2C[C@H]21 | 122 |

| isomer | energy |
|---|---|
| C=C1CCC1(CN)CF | 0 |
| NC[C@]1(CF)C[C@@H]2C[C@@H]21 | 35 |
| FC[C@]12CC[C@@H]1CNC2 | 61 |

| isomer | energy |
|---|---|
| C/C=C/c1cccc(CC(C)=O)c1 | 0 |
| C=C(C)c1cccc(CC(C)=O)c1 | 2 |
| CC(=O)Cc1cccc(C2CC2)c1 | 39 |